Lowest calculated barriers found (gas phase, electronic energies; closed-shell steps only; machine-learned potential)

reaction, barrier, reaction energy (eV)
C=C(C)[C@H](OC)[C@@H]1CN1C >> C/N=C/CC/C(C)=C/OC  2.47 ± 0.03  -0.77 ± 0.03
C=C(C)[C@H](OC)[C@@H]1CN1C >> C=N[C@@H](C)[C@@H](OC)C(=C)C  3.01 ± 0.09  -0.60 ± 0.03
C=C(C)[C@H](OC)[C@@H]1CN1C >> C=C(C)C(OC)/C(C)=N\C  3.14 ± 0.09  -0.74 ± 0.03
CS[CH-]C#N >> CC([S-])C#N  1.62 ± 0.09  -1.01 ± 0.02
CS[CH-]C#N >> [CH2-]SCC#N  1.78 ± 0.02  +0.85 ± 0.02
CS[CH-]C#N >> [CH2-]SC=C=N  2.33 ± 0.02  +2.19 ± 0.02
CS[CH-]C#N >> CSC1[C-]=N1  2.66 ± 0.02  +1.92 ± 0.02